Computed reactions, easiest found (gas phase, electronic energies; reactants and products apart; closed-shell steps only)

reaction, reaction energy, barrier (eV)
CC1=CC(O)(Cl)CC1 >> CC1=CC(=O)CC1.Cl  0.10 ± 0.02  0.87 ± 0.02
CC1=CC(O)(Cl)CC1 >> CC1=CCC(O)=C1.Cl  0.75 ± 0.02  1.24 ± 0.03
CC1=CC(O)(Cl)CC1 >> CC1=CCC(Cl)=C1.O  0.63 ± 0.02  2.93 ± 0.02
CC1=CC(O)(Cl)CC1 >> C[C@@H]1CC[C@@]2(Cl)O[C@@H]12  0.68 ± 0.02  3.19 ± 0.03
COCNC1=C(C)C1 >> C=NC1=C(C)C1.CO  0.79 ± 0.02  2.49 ± 0.02
COCNC1=C(C)C1 >> C=C(C)/C=N/COC  -1.49 ± 0.02  3.24 ± 0.02
COCNC1=C(C)C1 >> COCN=C=C(C)C  -1.00 ± 0.02  3.38 ± 0.02
COCNC1=C(C)C1 >> C=O.CC1(C)CC1=N  -0.27 ± 0.03  3.72 ± 0.02
C#CC1CCC1.C=NC(=O)N=N >> N=N/C(O)=N/CC#CC1CCC1  -0.80 ± 0.04  1.01 ± 0.04
C#CC1CCC1.C=NC(=O)N=N >> N=NC1=NCC(C2CCC2)=CO1  -1.96 ± 0.04  1.09 ± 0.04
C#CC1CCC1.C=NC(=O)N=N >> C#C[C@@H]1CC[C@@H]1O/C(N=N)=N\C  -0.31 ± 0.04  2.79 ± 0.04
C#CC1CCC1.C=NC(=O)N=N >> C=NC(=O)/N=N/C=C/C1CCC1  -1.76 ± 0.04  3.05 ± 0.04
COC(N)(Cl)CCF >> COC(=N)CCF.Cl  0.30 ± 0.02  0.63 ± 0.02
COC(N)(Cl)CCF >> CO.N=C(Cl)CCF  0.70 ± 0.02  2.63 ± 0.02
COC(N)(Cl)CCF >> C=CC(N)(Cl)OC.F  0.63 ± 0.02  2.80 ± 0.02
COC(N)(Cl)CCF >> CCF.COC(=N)Cl  0.58 ± 0.02  4.70 ± 0.02
C/C(O)=[O+]/COc1ccccc1 >> CC(=O)OC[OH+]c1ccccc1  0.33 ± 0.02  0.34 ± 0.02
C/C(O)=[O+]/COc1ccccc1 >> CC(=O)OC(O)C1C=C[CH+]C=C1  0.51 ± 0.02  2.82 ± 0.02
C=C1N[C@@H]2C[C@H]1O2 >> C=CNC(=C)C=O  -0.94 ± 0.02  1.23 ± 0.02
C=C1N[C@@H]2C[C@H]1O2 >> C=CC(=C)NC=O  -1.38 ± 0.02  1.68 ± 0.09
C=C1N[C@@H]2C[C@H]1O2 >> C=C1N=CCC1O  -1.18 ± 0.02  2.54 ± 0.02